Isomers, calculated energies in kcal/mol (gas phase, no zero-point energy; best shapes found; machine-learned potential, ±0.5 kcal/mol)

CC1CC(=N)SN1  0.0
C=C(N)C/C=[NH+]\[S-]  20.3
C=CNSC(=C)N  23.5
N[C@]12C[C@H](C1)NS2  24.6
N=C1CC(NS)C1  28.4
NC1=CC(NS)C1  31.0

---

C[C@@H]1CP2CC[C@@H]1O2  0.0
C=C(C)C1CCPO1  22.6
C=C(C)/C=C/CPO  28.7
C=C(C)C(=O)CCP  34.9
C=C(C)C(O)CC=P  52.1